Ring closure (ring of 5), calculated reaction energy (electronic energies, gas phase; closed-shell steps only; from a machine-learned potential)

(reaction energy; kcal/mol)
C=C(N=O)N(C)C1=CC1 | C[N+]1=C2CC2C/C1=N/[O-] | -3.6 ± 2.1
C=C=NOCNC | C=C1[N-]OC[NH+]1C | 17.1 ± 0.5
C=C(OCCC)C(=O)CN | CCCOC1=C([O-])C[NH2+]C1 | 38.7 ± 0.7
C=C(C)OC(CO)=C(F)F | CC1=[O+][C-](CO)C(F)(F)C1 | 15.1 ± 0.7